Calculated barriers (electronic energies, gas phase; from a machine-learned potential, ±0.6 kcal/mol)

Start: CC1=C=C(N)S1
→ CC(=S)C#CN: Ea = 13.8 kcal/mol
→ CC1=CC(=N)S1: Ea = 33.5 kcal/mol


Start: NC[C@H]1C(=O)C[C@@H]1O
→ NC/C=C(/O)CC=O: Ea = 38.1 kcal/mol
→ C=C(O)C(C=O)CN: Ea = 39.9 kcal/mol
→ C=C=O.NC/C=C/O: Ea = 46.7 kcal/mol
→ C=N.OC1=CC(O)C1: Ea = 50.3 kcal/mol
→ NCC1=CCC1=O.O: Ea = 63.0 kcal/mol
→ NC[C@@]1(C=O)C[C@@H]1O: Ea = 76.7 kcal/mol
→ NCCC(=O)CC=O: Ea = 79.8 kcal/mol
→ NC[C@H]1C(O)=C[C@@H]1O: Ea = 81.0 kcal/mol
→ NCC1=C(O)CC1O: Ea = 81.4 kcal/mol
→ CC(=O)C(C=O)CN: Ea = 82.3 kcal/mol